Isomers, calculated energies in kJ/mol (electronic energies, gas phase; best shapes found; from a machine-learned potential)

isomer,energy
C=C1CONCP1,0
C=C(C)PCN=O,37 ± 2
C=NOCC(=C)P,38 ± 2
C=C(C)[P-]C[NH+]=O,91 ± 9
C=C1CO[NH2+]C[P-]1,166 ± 2
C=C1[CH-]O[NH2+]CP1,262 ± 2